Loss of formic acid, calculated reaction energy (gas phase, electronic energies; products apart; closed-shell steps only; ±3 kJ/mol)

(reaction energy; kJ/mol)
CC#CC1(OC=O)CN1>>CC#CC1=NC1.O=CO  +73
CC#CC1(OC=O)CN1>>CC#CC1=CN1.O=CO  +207
O=C=C(F)C(O)O>>O=CO.OC#CF  +157
C=NC(C)(NC)OC=O>>C=N/C(C)=N/C.O=CO  +54
C=NC(C)(NC)OC=O>>C=N/C(C)=N\C.O=CO  +46
O=C=C(F)C(O)O>>O=C=CF.O=CO  +9
CCC/C(=N\N)OCO>>CCC/C=N\N.O=CO  +5
O=C(O)C[C@@H]1[C@H]2[C@@H]([SiH3])[C@@H]12>>C=C1[C@@H]2[C@H]([SiH3])[C@H]12.O=CO  +145
CC(F)(F)OCO>>CC(F)F.O=CO  +9